Calculated barriers for different R in [R]CN=C=N with hydrogen cyanide (addition) (electronic energies, gas phase; relative to separate molecules; lowest routes found; from a machine-learned potential)

R = trimethylsilyl: C#N.C[Si](C)(C)CN=C=N → C[Si](C)(C)/C=N\C(=N)C=N

R,barrier / kcal/mol,reaction energy / kcal/mol
fluoro,41.7 ± 0.5,-9.8 ± 0.5
dimethylphosphino,38.9 ± 0.6,-6.7 ± 0.6
isopropenyl,38.6 ± 0.6,-13.3 ± 0.6
H,41.4 ± 0.4,-4.4 ± 0.4
trimethylsilyl,37.7 ± 0.7,-4.8 ± 0.7
4-methylphenyl,41.0 ± 0.9,-9.2 ± 0.9
chloromethyl,43.4 ± 0.6,-5.3 ± 0.6
propargyl,42.4 ± 0.6,-6.1 ± 0.6
trifluoromethyl,43.0 ± 0.7,0.2 ± 0.7
cyano,41.9 ± 0.6,-2.9 ± 0.6